[R]CN=C=S with acetate (addition): computed barriers for 9 substituents R (gas phase, electronic energies; relative to the pair in contact; lowest routes found; ±3 kJ/mol)

R = amino: CC(=O)[O-].NCN=C=S → CC(=O)O/C([S-])=N\CN

barrier, kJ/mol
CC(=O)[O-].FC(F)(F)CN=C=S → CC(=O)O/C([S-])=N\CC(F)(F)F: 27
CC(=O)[O-].FC(F)(F)OCN=C=S → CC(=O)O/C([S-])=N\COC(F)(F)F: 27
CC(=O)[O-].S=C=NCc1ccco1 → CC(=O)O/C([S-])=N\Cc1ccco1: 33
CC(=O)[O-].FCN=C=S → CC(=O)O/C([S-])=N\CF: 36
C#CCN=C=S.CC(=O)[O-] → C#CC/N=C(/[S-])OC(C)=O: 38
CC(=O)[O-].O=CCN=C=S → CC(=O)O/C([S-])=N\CC=O: 38
CC(=O)[O-].FC(F)CN=C=S → CC(=O)O/C([S-])=N\CC(F)F: 40
CC(=O)[O-].CN=C=S → C/N=C(/[S-])OC(C)=O: 58
CC(=O)[O-].NCN=C=S → CC(=O)O/C([S-])=N\CN: 81